Computed reactions and their energies (electronic energies, gas phase; products apart; machine-learned potential, ±0.6 kcal/mol)

# C#COCSN
1. C#CSN.C=O; ΔE = 6 kcal/mol  (loss of formaldehyde)

# CC1(C)CC1OC#CF
1. CC(C)=CCC(F)=C=O; ΔE = -55 kcal/mol
2. CC1(C)C=C1.O=C=CF; ΔE = 6 kcal/mol
3. C=CC(C)(C)C(F)=C=O; ΔE = -53 kcal/mol
4. CC1(C)[C@H]2[C@H](F)[C]O[C@H]21; ΔE = -16 kcal/mol
5. CC1(C)CC2OC2=C1F; ΔE = -11 kcal/mol
6. CC(C)=C(C)OC#CF; ΔE = -10 kcal/mol
7. C=C(C)C(C)OC#CF; ΔE = -10 kcal/mol
8. CC1(C)C=C1.OC#CF; ΔE = 42 kcal/mol

# C=CO/C=N/CF
1. C=CN(C=O)CF; ΔE = -19 kcal/mol  ([1,3] shift of a group)
2. C#C.O=CNCF; ΔE = 18 kcal/mol  (loss of acetylene)
3. C=COC#[N+][CH2-].F; ΔE = 53 kcal/mol  (loss of hydrogen fluoride)
4. C#C.O/C=N/CF; ΔE = 29 kcal/mol  (loss of acetylene)
5. C=C.O=C=NCF; ΔE = -3 kcal/mol  (loss of ethylene)